Easiest reactions found, calculated (gas phase, no zero-point energy; reactants and products apart; closed-shell steps only; machine-learned potential, ±0.8 kcal/mol)

{"reactant": "C=[N+]=[N-].COCOCC(N)=O", "reactions_kcal_mol": [{"product": "N#N.[CH2-][O+](C)COCC(N)=O", "barrier": 30.7, "reaction_energy": 22.2, "type": "substitution at carbon"}, {"product": "COCOCC1(N)N=NCO1", "barrier": 35.5, "reaction_energy": -6.5, "type": "[3+2] cycloaddition"}, {"product": "C=NN(C)OCOCC(N)=O", "barrier": 84.8, "reaction_energy": 14.0}]}

* * *

{"reactant": "CNC.COCOCS(C)(=O)=O", "reactions_kcal_mol": [{"product": "CN(C)C.COCOCS(=O)O", "barrier": 71.2, "reaction_energy": 12.8}, {"product": "CNCS(C)(=O)(O)COCOC", "barrier": 83.4, "reaction_energy": 51.7, "type": "addition"}]}

* * *

{"reactant": "CNC.COCOCC(F)(F)F", "reactions_kcal_mol": [{"product": "CN(C)CC(F)(F)F.COCO", "barrier": 69.8, "reaction_energy": -6.1}, {"product": "CCNC.OCOCC(F)(F)F", "barrier": 108.7, "reaction_energy": -11.7}]}